Computed reactions and their energies (gas phase, no zero-point energy; reactants and products apart; machine-learned potential, ±0.6 kcal/mol)

CCS[C@](C)(F)[C@@H](C)O
* C=C(SCC)C(C)O.F, ΔE 16.3 kcal/mol  (loss of hydrogen fluoride)
* CCSC(C)C(C)=O.F, ΔE 0.7 kcal/mol  (loss of hydrogen fluoride)
* CCS/C(C)=C(/C)O.F, ΔE 7.1 kcal/mol  (loss of hydrogen fluoride)
* C=C(F)C(C)O.CCS, ΔE 26.0 kcal/mol
* C/C(O)=C(/C)F.CCS, ΔE 23.3 kcal/mol
* CC(=S)C(C)O.CCF, ΔE 19.1 kcal/mol

C[C@@H](Br)[C@](N)(Cl)[C@H](C)F
* C[C@@H](Br)C(=N)[C@H](C)F.Cl, ΔE 16.4 kcal/mol  (loss of hydrogen chloride)
* C/C(F)=C(/N)C(C)Br.Cl, ΔE 16.4 kcal/mol  (loss of hydrogen chloride)
* C=C[C@@](N)(Cl)[C@@H](C)Br.F, ΔE 15.3 kcal/mol  (loss of hydrogen fluoride)
* C[C@@H](Br)[C@](C)(N)[C@H](F)Cl, ΔE 2.6 kcal/mol
* C[C-](Br)[C@]([NH3+])(Cl)[C@H](C)F, ΔE 70.1 kcal/mol  ([1,3] hydrogen shift)

CSC1=C(C)N1.Cc1coc(O)n1
* CSC1(Oc2nc(C)co2)[NH2+][C-]1C, ΔE 1.4 kcal/mol  (addition)
* CS[C@]1([C@]2(C)COC(O)=N2)N=C1C, ΔE -48.4 kcal/mol  (addition)